Reactions found by calculation (gas phase, no zero-point energy; products apart; ±0.7 kcal/mol)

reactant: C[SiH2:1][O:2][CH:3]1CC(=N)C(=S)[O:4]1
product: C[SiH2:1][O:4]C(=S)C(=N)C[CH:3]=[O:2]
bonds: broken Si1-O2, C3-O4; formed Si1-O4
barrier: 48.2 kcal/mol
reaction energy: 6.7 kcal/mol

reactant: C[SiH2:1]OC1CC(=[NH:2])C(=[S:3])O1
product: C[Si@@H:1]1O[C@H]2CC(=C([SH:3])O2)[NH:2]1
bonds: broken Si1-H4; formed Si1-N2, S3-H4
barrier: 61.0 kcal/mol
reaction energy: 10.6 kcal/mol

reactant: C[SiH2]O[CH:1]1CC(=N)[C:2](=S)[O:3]1
product: C[SiH2]O[C:1](CC(=N)[CH:2]=S)=[O:3]
bonds: broken C1-H4, C2-O3; formed C2-H4
barrier: 78.1 kcal/mol
reaction energy: -3.0 kcal/mol

reactant: C[SiH2]OC1OC(=S)[C:2](=[NH:3])[CH2:1]1
product: C[SiH2]OC(OC(=S)[C:2]#[N:3])[CH3:1]
bonds: broken C1-C2, N3-H4; formed C1-H4
barrier: 100.5 kcal/mol
reaction energy: 9.4 kcal/mol


reactant: C/C(O)=C(/C)C[S:1][CH:2](O)[OH:3]
product: C/C(O)=C(/C)C[SH:1].O[CH:2]=[O:3]
bonds: broken S1-C2, O3-H4; formed S1-H4
barrier: 39.2 kcal/mol
reaction energy: -1.2 kcal/mol

reactant: C/[C:1](O)=[C:2](/C)CSC(O)[OH:3]
product: C[C@:1]1(O)[C@H:2](C)CS[C@H](O)[O:3]1
bonds: broken O3-H4; formed C1-O3, C2-H4
barrier: 52.9 kcal/mol
reaction energy: -16.5 kcal/mol